Easiest reactions found, calculated (electronic energies, gas phase; reactants and products apart; closed-shell steps only)

CC(=O)O.C[Si](C)(C)CC(=O)O
  CC(O)(O)O/C(O)=C\[Si](C)(C)C   Ea = 43 ± 1 kcal/mol; ΔE = +28 ± 1 kcal/mol  (addition)

N#Cc1ccc(CC(=O)O)cc1
  Cc1ccc(C#N)cc1.O=C=O   Ea = 74 ± 1 kcal/mol; ΔE = -7 ± 1 kcal/mol  (loss of carbon dioxide)

C=[O+][O-].N#CCC(=O)O
  N#CCC1(O)OCOO1   Ea = -5 ± 1 kcal/mol; ΔE = -45 ± 1 kcal/mol  ([3+2] cycloaddition)
  O=C(O)CC1=NCOO1   Ea = -4 ± 1 kcal/mol; ΔE = -57 ± 1 kcal/mol  ([3+2] cycloaddition)
  O=C(O)C=C=NCOO   Ea = 9 ± 1 kcal/mol; ΔE = -35 ± 1 kcal/mol  (addition)
  O=C(O)CC1=NOOC1   Ea = 13 ± 1 kcal/mol; ΔE = -32 ± 1 kcal/mol  ([3+2] cycloaddition)
  C=O.N#CCC(=O)OO   Ea = 20 ± 1 kcal/mol; ΔE = -29 ± 1 kcal/mol

CB[C@H]1CS[C@@]1(C)CF
  CBF.CC1=CCSC1   Ea = 23 ± 1 kcal/mol; ΔE = -38 ± 1 kcal/mol
  C[BH-]1C2C[S+]2C1(C)CF   Ea = 35 ± 1 kcal/mol; ΔE = +24 ± 1 kcal/mol
  C=CC(C)(CF)SBC   Ea = 45 ± 1 kcal/mol; ΔE = -17 ± 1 kcal/mol
  CBSC/C=C(/C)CF   Ea = 47 ± 1 kcal/mol; ΔE = -17 ± 1 kcal/mol
  CB[C@](C)(CF)[C@H]1CS1   Ea = 53 ± 2 kcal/mol; ΔE = +3 ± 1 kcal/mol
  C=S.CB/C=C(/C)CF   Ea = 55 ± 2 kcal/mol; ΔE = +28 ± 1 kcal/mol  (retro-[2+2] cycloaddition)
  C=CBC.CC(=S)CF   Ea = 65 ± 1 kcal/mol; ΔE = +24 ± 1 kcal/mol  (retro-[2+2] cycloaddition)